Isomers by computed energy, kJ/mol (gas phase, no zero-point energy; best shapes found; from a machine-learned potential, ±2 kJ/mol)

| isomer | energy |
|---|---|
| C=C=C(O)C=N | 0 |
| C=C=C([O-])C=[NH2+] | 80 |
| C=C=C1OC1N | 113 |

| isomer | energy |
|---|---|
| C[SiH](CCO)C(=N)N | 0 |
| C[Si@H]1CCON[C@H]1N | 157 |
| C[SiH2]CCONC=N | 215 |
| [CH]NOCC[SiH](C)N | 266 |
| C[Si@H]1CCO[N-][C@H]1[NH3+] | 388 |
| C[Si-]1CCONC1[NH3+] | 388 |

| isomer | energy |
|---|---|
| C=C(O)/N=C(\O)C#CBr | 0 |
| O/C=C/N=C(\O)C#CBr | 33 |
| O=C(C#CBr)N1CC1O | 52 |

| isomer | energy |
|---|---|
| CN1NSC(C)(Cl)C1=O | 0 |
| COC1=C(Cl)SNN1C | 175 |
| CO/C(=C(/[S-])Cl)[N+](C)=N | 180 |
| C=[N+](N)/C(OC)=C(\[S-])Cl | 223 |